Isomers by computed energy, kcal/mol (gas phase, electronic energies; best shapes found; from a machine-learned potential)

C[C@]1(O)OC(=O)[C@H]2C[C@H]21  0.0
CC(=O)[C@@H]1C[C@@H]1C(=O)O  1.1 ± 0.4
CC(=O)OC(=O)C1CC1  2.7 ± 0.4
C=C(O)[C@@H]1C[C@@H]1C(=O)O  10.4 ± 0.4
CC(=O)[C@H](C)[C@H]1OC1=O  23.4 ± 0.4

---

NCCc1snnc1Cl  0.0
NC/C=C1\SNN=C1Cl  20.2 ± 0.6
N=N/C(Cl)=C1/CCNS1  27.9 ± 0.6
ClC1=NNS[C@H]1[C@@H]1CN1  39.3 ± 0.6
[NH3+]C/[C-]=C1\SNN=C1Cl  83.3 ± 0.6

---

CP(C)C1C=CNC=C1  0.0
CP(C)[C@H]1[C@H]2C=NC[C@H]21  12.8 ± 0.6
CP(C)C1=C[CH-][NH+]=CC1  22.3 ± 0.6
CP(C)[C-]1C=C[NH2+]C=C1  44.3 ± 0.6

---

C=C1BCOC1CCN  0.0
NCC[C@H]1[O+]=C[C@]12[BH2-]C2  23.6 ± 0.6
B[C@H]1O[C@H](CCN)C1=C  28.8 ± 0.6

---

C=C1C(=O)OCC1C=O  0.0
O=C1OCC2=C1COC2  4.3 ± 0.4
O=C=C1COCC1C=O  25.9 ± 0.4

---

CC(=O)C/N=N\N=C\F  0.0
O=CCC/N=N\N=C\F  4.6 ± 0.6
F/C=N/N=N\CC1CO1  27.6 ± 0.6

---

C=C1CON[C@@](C)(N)[C@H]1C  0.0
C=C(C)[C@H](C)[C@](C)(N)N=O  12.8 ± 0.7
C[C@H]1C(C)(C)N[C@]1(C)N=O  15.7 ± 0.7

---

CC(=O)CC1C=CNC=C1  0.0
C[C@H]1C[C@@H]2C=CN=C[C@@H]2O1  8.3 ± 0.7
CC(=O)C[C@H]1[C@H]2C=NC[C@H]21  11.3 ± 0.7
CC(=O)C[C@H]1[C@@H]2C=NC[C@@H]21  11.6 ± 0.7

---

C=NC[C@]12C[C@H]1C[C@H](C)N2C  0.0
C=NCC1(N(C)C(=C)C)CC1  14.4 ± 0.8
[CH-]=C(C)[NH+](C)C1(CN=C)CC1  82.0 ± 0.8

---

C[C@]12CN[C@H](NO1)N(O)C2  0.0
CC1(ON)CN=CN(O)C1  1.6 ± 0.7
CC1(CNO)CN=CNO1  3.3 ± 0.7
C=C1CNC(NO)N(O)C1  7.1 ± 0.7